Calculated reaction energies (gas phase, electronic energies; reactants and products apart; from a machine-learned potential, ±0.7 kcal/mol)

product, reaction energy (kcal/mol)

# C/C(BO)=C\N.N#C/C=N\CO
CC(BO)(C=N)C(=N)/C=N\CO	1.7  (addition)

# CC(=O)OCN(C)C(C)=O
C/N=C(\C)OC(C)=O.C=O	40.6  (loss of formaldehyde)
C=C(O)N(C)COC(C)=O	23.5  ([1,3] hydrogen shift)
C=C=O.CNCOC(C)=O	38.6  (loss of ketene)
C=C=O.CC(=O)N(C)CO	37.8  (loss of ketene)
C=NCOC(C)=O.C[C]O	89.7

# C=CS/C(O)=C(\S)[SiH2]C
C[SiH2]C(=S)[C@@]1(O)S[C@H]1C	-5.5
CC=S.C[SiH2]C(S)=C=O	8.8
C=CSC(=O)C(S)[SiH2]C	-15.5  ([1,3] hydrogen shift)